Computed barriers and reaction energies (gas phase, no zero-point energy; relative to separate molecules; ±0.8 kcal/mol)

C=C(C)[CH2:4]C=[CH2:3].ClC1CO[C:2]1=[O:1] → C=C(C)/[CH:4]=C/[CH2:3][C@:2]1([OH:1])OC[C@H]1Cl (addition): broken C4-H5; formed O1-H5, C2-C3; barrier 39 kcal/mol, energy change -11 kcal/mol

C=CCC(=[CH2:3])[CH3:4].ClC1CO[C:2]1=[O:1] → C=CCC([CH2:3][C@:2]1([OH:1])OC[C@H]1Cl)=[CH2:4] (addition): broken C4-H5; formed O1-H5, C2-C3; barrier 39 kcal/mol, energy change -3 kcal/mol

C=C(C)C[CH:4]=[CH2:3].O=[C:1]1C(Cl)C[O:2]1 → C=C(C)C[C@H:4]1[O:2]C[C@H](Cl)[C:1](=O)[CH2:3]1 (two become one): broken C1-O2; formed C1-C3, O2-C4; barrier 47 kcal/mol, energy change -30 kcal/mol

C=C(C)[CH2:4]C=[CH2:3].ClC1CO[C:2]1=[O:1] → C=C(C)/[CH:4]=C\[CH2:3][O:1][C@H:2]1OC[C@@H]1Cl (addition): broken C4-H5; formed O1-C3, C2-H5; barrier 54 kcal/mol, energy change 9 kcal/mol

C[C:5](C[CH:4]=[CH2:3])=[CH2:6].O=[C:1]1C(Cl)C[O:2]1 → C[C@:5]12C[C@H:4]1[CH2:3][C:1](=O)[C@@H](Cl)C[O:2][CH2:6]2 (two become one): broken C1-O2; formed C1-C3, O2-C6, C4-C5; barrier 64 kcal/mol, energy change -18 kcal/mol